Calculated reaction path (gas phase, electronic energies; ±0.5 kcal/mol)

CC#COC(N)=O → CC#CO.N=C=O (loss of isocyanic acid)

Reactant (Å):
C 2.178 -1.699 -0.774
C 1.123 -0.704 -0.600
C 0.248 0.100 -0.434
O -0.685 1.026 -0.317
C -1.564 0.857 0.748
N -2.474 1.854 0.702
O -1.505 -0.043 1.530
H 1.903 -2.630 -0.283
H 2.342 -1.908 -1.829
H 3.114 -1.351 -0.343
H -3.068 1.959 1.501
H -2.314 2.640 0.103

Transition state (Å), 48 kcal/mol above it:
C 2.370 -0.988 -0.868
C 1.024 -0.422 -0.774
C -0.090 0.049 -0.743
O -1.286 0.531 -0.683
C -2.238 0.203 1.129
N -2.138 1.474 1.154
O -2.463 -0.892 1.395
H 2.419 -1.961 -0.382
H 2.666 -1.121 -1.908
H 3.105 -0.341 -0.391
H -2.511 2.008 1.923
H -1.561 1.557 0.152

Product (Å), at 12 kcal/mol:
C 2.486 -0.582 -1.009
C 1.151 0.014 -1.034
C 0.048 0.495 -1.058
O -1.143 1.038 -1.153
C -2.606 -0.378 1.898
N -2.345 0.730 1.453
O -2.830 -1.475 2.189
H 2.474 -1.541 -0.497
H 2.846 -0.749 -2.023
H 3.200 0.065 -0.503
H -2.383 1.546 2.042
H -1.600 0.938 -0.301

Bond lengths, start to saddle to product (Å; atoms in order): O4–C5 1.39, 2.07, 3.67; N6–H12 1.00, 1.16, 1.92; O4–H12 2.33, 1.35, 0.97


C/N=C1\BCN=CC1 → C[N+]#C[BH-]1CC=NC1 ([1,2] shift of a group)

Reactant (Å):
C 0.240 -1.147 2.418
N 0.612 -1.335 1.030
C 0.414 -0.387 0.188
B -0.242 1.023 0.389
C -0.799 1.676 -0.912
N -1.038 0.809 -2.069
C -0.297 -0.219 -2.195
C 0.800 -0.653 -1.251
H 1.103 -1.395 3.036
H -0.540 -1.867 2.661
H -0.110 -0.145 2.666
H -0.259 1.623 1.416
H -0.028 2.417 -1.189
H -1.689 2.283 -0.743
H -0.474 -0.842 -3.067
H 1.041 -1.705 -1.385
H 1.703 -0.076 -1.489

Transition state (Å), 17 kcal/mol above it:
C -0.549 -1.598 2.267
N 0.170 -1.391 1.011
C 0.314 -0.244 0.598
B 0.472 1.141 0.127
C -0.654 1.736 -0.848
N -0.924 0.816 -1.972
C -0.044 -0.097 -2.069
C 1.099 -0.174 -1.101
H 0.105 -2.134 2.949
H -1.412 -2.227 2.064
H -0.875 -0.665 2.727
H 1.377 1.774 0.567
H -0.349 2.692 -1.279
H -1.598 1.925 -0.336
H -0.127 -0.828 -2.867
H 1.516 -1.165 -0.958
H 1.913 0.500 -1.373

Product (Å), at -6 kcal/mol:
C -0.883 -1.567 2.713
N -0.281 -0.741 1.724
C 0.179 -0.055 0.915
B 0.747 0.898 -0.209
C -0.552 1.573 -0.951
N -0.825 0.744 -2.147
C 0.153 -0.045 -2.361
C 1.334 -0.027 -1.422
H -0.114 -2.158 3.199
H -1.605 -2.220 2.234
H -1.381 -0.937 3.442
H 1.511 1.642 0.356
H -0.331 2.585 -1.298
H -1.473 1.654 -0.369
H 0.115 -0.696 -3.232
H 1.657 -1.041 -1.173
H 2.186 0.451 -1.913

Changing bonds at start, saddle and product (Å; atoms numbered as listed): C3–C8 1.51, 1.87, 2.61; B4–C8 2.57, 1.91, 1.63